Lowest calculated barriers found (gas phase, no zero-point energy; reactants and products apart; closed-shell steps only; machine-learned potential, ±3 kJ/mol)

**C=[N+]=[N-].COCOCF**
  C=N/N=C/F.COCO   barrier 354 kJ/mol, ΔE = -23 kJ/mol